Computed reactions and barriers (electronic energies, gas phase; relative to separate molecules; products apart, ions in contact)

reactant: CO/[CH:1]=C\[NH:2]O.Cc1css[c:3]1=[NH:4]
product: CO[C@H:1](/C=[N:2]\O)[C@:3]1([NH2:4])SSC=C1C
bonds: broken N2-H5; formed C1-C3, H5-N4
barrier: 1.10 ± 0.04 eV
reaction energy: -0.93 ± 0.04 eV

reactant: CO/C=C\N[OH:1].Cc1c(=N)ss[cH:2]1
product: CC1=C([NH-])SS[CH2:2]1.CO/C=C\[NH+]=[O:1]
bonds: broken O1-H3; formed H3-C2
barrier: 1.94 ± 0.10 eV
reaction energy: 1.57 ± 0.10 eV

reactant: CO/[CH:1]=[CH:2]\NO.N=c1ss[cH:4]c1[CH3:3]
product: CO[CH2:1][C@@H:2](NO)[C@@H:4]1SSC(=N)C1=[CH2:3]
bonds: broken C3-H5; formed C1-H5, C2-C4
barrier: 2.10 ± 0.04 eV
reaction energy: -0.53 ± 0.04 eV

reactant: CO/[CH:1]=[CH:2]\NO.Cc1c(=N)ss[cH:3]1
product: CO[CH:1]([CH2:2]NO)[c:3]1ssc(=N)c1C
bonds: broken C3-H4; formed C1-C3, C2-H4
barrier: 3.09 ± 0.04 eV
reaction energy: -0.98 ± 0.04 eV

---

reactant: CCN/C(C=[S:1])=C/[NH2:2]
product: CCN/C(C=[NH:2])=C/[SH:1]
bonds: broken N2-H3; formed S1-H3
barrier: 0.62 ± 0.02 eV
reaction energy: 0.13 ± 0.02 eV

---

reactant: C[NH:1]C(/C=N/N)=C(O)[OH:2]
product: C[NH2+:1]C(/C=N/N)=C(/O)[O-:2]
bonds: broken O2-H3; formed N1-H3
barrier: 0.51 ± 0.03 eV
reaction energy: 0.15 ± 0.03 eV

reactant: CNC(/C=N/N)=[C:1]([OH:2])[OH:3]
product: CNC(/C=N/N)=[C:1]=[O:3].[OH2:2]
bonds: broken C1-O2, O3-H4; formed O2-H4
barrier: 2.40 ± 0.03 eV
reaction energy: 1.25 ± 0.03 eV

reactant: CNC(=C(O)O)/[CH:1]=[N:2]/[NH2:3]
product: CNC(=C(O)O)[C:1]#[N:2].[NH3:3]
bonds: broken C1-H4, N2-N3; formed N3-H4
barrier: 2.74 ± 0.03 eV
reaction energy: -0.60 ± 0.03 eV

---

reactant: C=N[SiH2:1][CH:2](P)N=[O:3]
product: C=N[SiH2:1][O:3]/N=[CH:2]/P
bonds: broken Si1-C2; formed Si1-O3
barrier: 0.93 ± 0.02 eV
reaction energy: -1.48 ± 0.02 eV

reactant: C=N[SiH2][CH:1](N=[O:3])[PH2:2]
product: C=N[SiH2]/[CH:1]=N/[O:3][PH2:2]
bonds: broken C1-P2; formed P2-O3
barrier: 1.60 ± 0.02 eV
reaction energy: -0.67 ± 0.02 eV

reactant: C=N[SiH2][CH:1](P)N=[O:2]
product: C=N[SiH2]/[C:1](P)=N\[OH:2]
bonds: broken C1-H3; formed O2-H3
barrier: 2.18 ± 0.02 eV
reaction energy: -0.62 ± 0.02 eV